Computed reactions, easiest found (electronic energies, gas phase; reactants and products apart; ±0.6 kcal/mol)

CCS/N=C\Br.O=C1CN1

| product | barrier (kcal/mol) | reaction energy (kcal/mol) | kind |
|---|---|---|---|
| CCSNC(Br)OC1=NC1 | 26.4 | 0.7 | addition |
| CNC(=O)CCS/N=C\Br | 69.2 | -54.1 |  |

* * *

OC1OCN1CCS

| product | barrier (kcal/mol) | reaction energy (kcal/mol) | kind |
|---|---|---|---|
| C=O.O/C=N\CCS | 38.6 | 6.2 | retro-[2+2] cycloaddition |
| O=COCNCCS | 40.1 | -19.2 |  |
| C=O.O/C=N/CCS | 41.5 | 3.6 | retro-[2+2] cycloaddition |
| O=CN(CO)CCS | 44.0 | -26.6 |  |
| C=NCCS.O=CO | 48.0 | -8.9 | retro-[2+2] cycloaddition |
| C=CS.OC1NCO1 | 70.5 | 20.9 |  |
| C=S.CN1COC1O | 79.8 | 28.0 |  |
| C=CN1COC1O.S | 80.7 | 18.2 | loss of hydrogen sulfide |